[4+2] cycloaddition: 10 computed examples (gas phase, electronic energies; relative to separate molecules; from a machine-learned potential, ±0.8 kcal/mol)

(barrier, reaction energy; kcal/mol)
- CC1C=C1P.SC1=CCC=N1 → C[C@@H]1[C@H]2[C@@H]3C[C@@H](N=C3S)[C@]21P: 6, -53
- CC1C=C1CCl.FC(=S)/N=C\Cl → C[C@@H]1[C@H]2SC(F)=N[C@@H](Cl)[C@@]12CCl: 7, -67
- C=C=C=COC.O=NC1=C(F)C1 → C=C=C1[C@@H](OC)ON=C2C[C@@]12F: 11, -65
- C=NC(=S)C=N.O=C/C(Cl)=C/C1=NOO1 → N=CC1=NC[C@@H](C2=NOO2)[C@](Cl)(C=O)S1: 14, -36
- C=CC#CNC.O=C=C(Cl)C=S → CNC1=C=CCC(C(Cl)=C=O)S1: 16, -22
- O=CC=C=S.OC1C=C(Br)C1 → O[C@@H]1C[C@@]2(Br)C(=S)C=CO[C@@H]12: 26, -42
- O=CC=C=S.OC1C=C(Br)C1 → O[C@@H]1C[C@@]2(Br)OC=CC(=S)[C@@H]12: 27, -43
- CC1=CC1CS.N=C/C(Cl)=C\N → C[C@@]12NC=C(Cl)[C@@H](N)[C@@H]1[C@H]2CS: 27, -52
- C=C1NCC1=N.OCC1=COC1 → OC[C@@]12CO[C@@H]1CC1=C(CN1)N2: 30, -33
- C#CC(=C)OC.S=C1NNO1 → COC1=C=CC2(NNO2)SC1: 32, -4